Lowest calculated barriers found (gas phase, electronic energies; reactants and products apart; machine-learned potential)

{
 "reactant": "C=CN(C)/C(C=N)=N/O",
 "reactions_kj_mol": [
  {
   "product": "C=CN(C)/C(=C/N)N=O",
   "barrier": 53,
   "reaction_energy": 40,
   "error": 3,
   "type": "[1,5] hydrogen shift"
  },
  {
   "product": "C#C.C/N=C(\\C=N)NO",
   "barrier": 301,
   "reaction_energy": 179,
   "error": 3,
   "type": "loss of acetylene"
  },
  {
   "product": "C[C@H]1N(C)[C@@]1(C=N)N=O",
   "barrier": 305,
   "reaction_energy": 107,
   "error": 3
  }
 ]
}

{
 "reactant": "CC(=N)C(=O)C(Cl)CN",
 "reactions_kj_mol": [
  {
   "product": "C[C@]1(N)NC[C@H](Cl)C1=O",
   "barrier": 196,
   "reaction_energy": -35,
   "error": 3
  },
  {
   "product": "CC(=N)[C@]1(O)NC[C@H]1Cl",
   "barrier": 214,
   "reaction_energy": 42,
   "error": 3
  },
  {
   "product": "CC(=N)C(=O)/C=C\\N.Cl",
   "barrier": 219,
   "reaction_energy": 1,
   "error": 3,
   "type": "loss of hydrogen chloride"
  },
  {
   "product": "CC(=N)[C@H](O)[C@@H](Cl)C=N",
   "barrier": 237,
   "reaction_energy": 22,
   "error": 3
  },
  {
   "product": "CC(=N)/C(O)=C(\\Cl)CN",
   "barrier": 301,
   "reaction_energy": 20,
   "error": 3,
   "type": "[1,3] hydrogen shift"
  },
  {
   "product": "C[C@H]1NNC[C@H](Cl)C1=O",
   "barrier": 315,
   "reaction_energy": 57,
   "error": 3
  },
  {
   "product": "C.N#CC(=O)C(Cl)CN",
   "barrier": 487,
   "reaction_energy": 56,
   "error": 9,
   "type": "loss of methane"
  }
 ]
}

{
 "reactant": "BrC1OC[SiH2]1.FC1(F)C2=CC21",
 "reactions_kj_mol": [
  {
   "product": "FC1(F)C=C[C@]12C[SiH2][C@@H](Br)O2",
   "barrier": 188,
   "reaction_energy": -425,
   "error": 3
  }
 ]
}

{
 "reactant": "C/C=C1\\CSN(C=O)C1Br",
 "reactions_kj_mol": [
  {
   "product": "Br.C=CC1=CN(C=O)SC1",
   "barrier": 142,
   "reaction_energy": 63,
   "error": 3,
   "type": "loss of hydrogen bromide"
  },
  {
   "product": "CC1OC=NSC/C1=C\\Br",
   "barrier": 231,
   "reaction_energy": 65,
   "error": 3,
   "type": "[3,3] sigmatropic shift"
  },
  {
   "product": "C/C=C(\\C=S)C(Br)/N=C\\O",
   "barrier": 255,
   "reaction_energy": 43,
   "error": 3
  },
  {
   "product": "C=CC(=C)C(Br)N(S)C=O",
   "barrier": 286,
   "reaction_energy": 61,
   "error": 3
  }
 ]
}

{
 "reactant": "CC1=C[C@H]2OC(=O)[C@@H]12",
 "reactions_kj_mol": [
  {
   "product": "CC1=CC=C1.O=C=O",
   "barrier": 158,
   "reaction_energy": 82,
   "error": 1,
   "type": "retro-[2+2] cycloaddition"
  },
  {
   "product": "C/C(C=C=O)=C/C=O",
   "barrier": 160,
   "reaction_energy": -52,
   "error": 1
  },
  {
   "product": "C[C@]12C=C[C@H]1C(=O)O2",
   "barrier": 160,
   "reaction_energy": -1,
   "error": 1,
   "type": "[3,3] sigmatropic shift"
  },
  {
   "product": "CC1=CC=C1C(=O)O",
   "barrier": 317,
   "reaction_energy": 80,
   "error": 2
  },
  {
   "product": "C=C=CC1C=C(O)O1",
   "barrier": 347,
   "reaction_energy": 145,
   "error": 2
  }
 ]
}

{
 "reactant": "N[C@]1(CF)C(=O)CN[C@H]1Br",
 "reactions_kj_mol": [
  {
   "product": "Br.NC1(CF)C=NCC1=O",
   "barrier": 79,
   "reaction_energy": 69,
   "error": 3,
   "type": "loss of hydrogen bromide"
  },
  {
   "product": "N[C@]1(CF)[C@@H]([O-])C=[NH+][C@H]1Br",
   "barrier": 227,
   "reaction_energy": 217,
   "error": 3,
   "type": "[1,2] hydrogen shift"
  },
  {
   "product": "N/C(CF)=C(\\Br)NCC=O",
   "barrier": 301,
   "reaction_energy": 64,
   "error": 3
  },
  {
   "product": "N[C@]1(CBr)C(=O)CN[C@H]1F",
   "barrier": 308,
   "reaction_energy": -9,
   "error": 3
  },
  {
   "product": "N[C@]1(CF)C(O)=CN[C@H]1Br",
   "barrier": 336,
   "reaction_energy": 46,
   "error": 3,
   "type": "[1,3] hydrogen shift"
  },
  {
   "product": "N[C@@]1(CF)[C@H](Br)N2C[C@@]21O",
   "barrier": 357,
   "reaction_energy": 157,
   "error": 3
  }
 ]
}